Calculated reaction energies (gas phase, electronic energies; products apart, ions in contact; closed-shell steps only; machine-learned potential, ±0.6 kcal/mol)

From O=NC(Br)(CS)C(=S)Br

| product | reaction energy (kcal/mol) | kind |
|---|---|---|
| O=NS/C(Br)=C(\Br)CS | -3 | [1,3] shift of a group |
| Br.O=NC1(Br)CSC1=S | +5 | loss of hydrogen bromide |
| C=S.O=N/C(Br)=C(/S)Br | +27 |  |
| N=O.S=C(Br)/C(Br)=C\S | +22 |  |


From COC(OC)C(C)(N)Cl

| product | reaction energy (kcal/mol) | kind |
|---|---|---|
| COC(OC)C(C)=[NH2+].[Cl-] | +9 | dissociation |
| COC(OC)C(C)=N.Cl | +18 | loss of hydrogen chloride |
| CO[C@@H](Cl)[C@@](C)(N)OC | +4 |  |
| COC(OC)=C(C)N.Cl | +22 | loss of hydrogen chloride |
| CC(N)(Cl)C=O.COC | +14 |  |
| C.C=O.CC(N)(Cl)C=O | +18 |  |


From NOB(CCF)N[SiH3]

| product | reaction energy (kcal/mol) | kind |
|---|---|---|
| C=CB(N[SiH3])ON.F | +18 | loss of hydrogen fluoride |
| F.[SiH3]NB1CCNO1 | +2 | loss of hydrogen fluoride |
| N[SiH2]NB(O)CCF | -73 |  |
| C=C.NOBN[SiH2]F | -21 | loss of ethylene |
| FCCBN[SiH3].N=O | +70 |  |


From O/C=C1/NCCO1

| product | reaction energy (kcal/mol) | kind |
|---|---|---|
| OCC1=NCCO1 | -17 | [1,3] hydrogen shift |
| OC=C=NCCO | +21 |  |


From CCCC(C)(O)C1CC1

| product | reaction energy (kcal/mol) | kind |
|---|---|---|
| CC/C=C(/C)C1CC1.O | +15 | loss of water |
| CCCC(C)=C1CC1.O | +23 | loss of water |
| C.CCCC(=O)C1CC1 | +4 | loss of methane |
| CC(=O)C1CC1.CCC | +6 |  |
| C.CCCC(O)=C1CC1 | +27 | loss of methane |


From C[C@@H]1OC=C1[C@H](O)CN1CN1

| product | reaction energy (kcal/mol) | kind |
|---|---|---|
| C/C=C(/C=O)C(O)CN1CN1 | -25 | ring opening |
| [CH2-]/[NH+]=N/C[C@@H](O)C1=CO[C@H]1C | +7 | ring opening |
| C[C@@H]1OC=C1[C@H](O)/C=N/CN | -34 |  |